Isomers, calculated energies in kcal/mol (gas phase, no zero-point energy; best shapes found)

C=N/C(C)=C(\CS)C(C)C  0.0
CN[C@]1(C)SC[C@]12C[C@H]2C  5.2 ± 0.7
C/N=C(/C)[C@]1(CS)C[C@H]1C  6.9 ± 0.7
C=C(NC)[C@]1(CS)C[C@H]1C  8.3 ± 0.7

N#Cc1ccc(CC(=O)S)cc1  0.0
N#CC1=CC=C2CC(=O)SC2C1  11.8 ± 0.8
N#Cc1ccc(/C=C(\O)S)cc1  12.5 ± 0.8
N#CC1=C[C@H]2[C@@H](C=C1)[C@@H]2C(=O)S  30.9 ± 0.8

CP1CCC2=C(C1)C(=O)CS2  0.0
C=PCCC1=C(C)C(=O)CS1  26.3 ± 0.8
C=C1C(=O)CSC12CCP2C  28.4 ± 0.8
C=C1C(=O)CS/C1=C\CPC  31.3 ± 0.8

C/C=C1/O[C@H]2C[C@@H](C)[C@@H]1C2  0.0
C/C=C1\C=C(C)CC(C)O1  2.3 ± 0.4
C=CC1=C[C@H](C)C[C@@H](C)O1  4.0 ± 0.4
C=CC/C(C)=C\C(=O)CC  9.0 ± 0.4
C/C=C/C(C)=C\C(O)=C/C  16.4 ± 0.4
C[C@H]1C2=C[C@]1(C)C[C@@H](C)O2  69.5 ± 0.4